Computed reactions and their energies (gas phase, electronic energies; reactants and products apart)

Reactions of C1C2SN12.O=NC1=NC1
* O=N[C@]12CN1[C@@H]1CN1S2, reaction energy -58.8 ± 2.1 kcal/mol
* O=NC1=NSC2CN2C1, reaction energy -79.8 ± 2.1 kcal/mol

Reactions of O=CC1(Br)CN=C1C(=O)S
* C=N/C(C(=O)S)=C(/Br)C=O, reaction energy 0.5 ± 0.7 kcal/mol  (ring opening)
* O=CC1(Br)CN=C1C(O)=S, reaction energy 1.8 ± 0.7 kcal/mol  ([1,3] hydrogen shift)
* O=C1S[C@H](O)[C@]2(Br)CN=C12, reaction energy 3.8 ± 0.7 kcal/mol
* O[C@H]1OC(=S)C2=NC[C@]21Br, reaction energy 17.5 ± 0.7 kcal/mol

Reactions of CC(=O)C(N)CCO
* C[C@]1(O)OCC[C@H]1N, reaction energy -3.6 ± 0.6 kcal/mol
* C=O.CC(=O)C(C)N, reaction energy 21.3 ± 0.6 kcal/mol  (loss of formaldehyde)

Reactions of C[C@H]1S[Si@@H](C)[C@H]1N=O
* C[C@@H]1C=NO[Si@H](C)S1, reaction energy -45.5 ± 0.6 kcal/mol  ([1,3] shift of a group)
* C/C=C\N=O.C[SiH]=S, reaction energy 25.8 ± 0.6 kcal/mol  (retro-[2+2] cycloaddition)
* C=CS[SiH](C)/C=N\O, reaction energy -5.0 ± 0.6 kcal/mol
* C=[SiH]SC(C)/C=N\O, reaction energy 20.4 ± 0.6 kcal/mol
* C=CS[SiH](C)/C=N/O, reaction energy -6.2 ± 0.6 kcal/mol

Reactions of N/N=C(/CCl)O[SiH3]
* ClCC1=NN[SiH2]O1.[H][H], reaction energy -2.2 ± 0.5 kcal/mol  (loss of hydrogen)
* C=C(N=N)O[SiH3].Cl, reaction energy 28.1 ± 0.5 kcal/mol  (loss of hydrogen chloride)
* NN([SiH3])C(=O)CCl, reaction energy 0.7 ± 0.5 kcal/mol  ([1,3] shift of a group)
* NN/C(=C/Cl)O[SiH3], reaction energy 15.7 ± 0.5 kcal/mol  ([1,3] hydrogen shift)

Reactions of C=C(S)C(C)(CN)SC=N
* C[C@]1(CN)S[C@@H](N)CC1=S, reaction energy -18.8 ± 0.7 kcal/mol
* C/C(CN)=C(\S)CNC=S, reaction energy -7.6 ± 0.7 kcal/mol  ([3,3] sigmatropic shift)
* C/C(S)=C(\C)CN.N=C=S, reaction energy 0.8 ± 0.7 kcal/mol
* CC1(CN)SCNCC1=S, reaction energy -10.1 ± 0.7 kcal/mol
* C=C(S)[C@]1(C)CN[C@H](N)S1, reaction energy -10.0 ± 0.7 kcal/mol
* C/C(S)=C(\C)SC=N.C=N, reaction energy 21.0 ± 0.7 kcal/mol
* C=C(SC=N)C(C)(S)CN, reaction energy 1.4 ± 0.7 kcal/mol
* CC(=S)C(C)(CN)SC=N, reaction energy -3.4 ± 0.7 kcal/mol  ([1,3] hydrogen shift)